Calculated reaction path (electronic energies, gas phase; ±0.6 kcal/mol)

NC1=CC1(Br)C=C=CS → N[C@]12C[C@@]1(Br)C=C2C=S

Start (Å)
N 0.53 -1.58 1.48
C 1.09 -0.51 0.89
C 2.08 0.13 0.32
C 0.87 0.90 0.62
Br 0.90 2.16 2.19
C -0.10 1.45 -0.37
C -1.15 0.76 -0.75
C -2.16 0.01 -1.10
S -2.16 -1.19 -2.39
H -0.47 -1.60 1.52
H 0.98 -2.47 1.36
H 3.10 0.18 -0.03
H 0.10 2.43 -0.77
H -3.12 0.10 -0.59
H -0.88 -1.01 -2.75

Saddle point (Å), 29.7 kcal/mol above the start
N 0.27 -1.20 1.62
C 0.47 -0.35 0.65
C 1.28 -0.08 -0.49
C 0.57 1.06 0.33
Br 1.66 2.18 1.48
C -0.67 1.60 -0.28
C -1.41 0.59 -0.69
C -1.73 -0.60 -1.21
S -0.89 -1.18 -2.58
H -0.32 -0.96 2.40
H 0.55 -2.16 1.51
H 2.35 -0.21 -0.43
H -0.83 2.65 -0.46
H -2.48 -1.22 -0.73
H 0.79 -0.34 -1.47

Product (Å), -14.7 kcal/mol from the start
N 0.67 -1.39 1.17
C 0.38 -0.35 0.26
C 1.49 0.33 -0.53
C 0.68 1.13 0.47
Br 1.43 1.96 1.98
C -0.68 1.43 -0.10
C -0.96 0.12 -0.32
C -1.98 -0.58 -1.03
S -1.90 -2.17 -1.39
H -0.00 -1.40 1.92
H 0.63 -2.28 0.70
H 2.48 0.07 -0.19
H -1.15 2.36 -0.39
H -2.85 0.01 -1.32
H 1.37 0.52 -1.59

Changing bonds at start, saddle and product (Å; atoms numbered as listed): S9–H15 1.34, 2.18, 4.24; C2–C7 3.04, 2.50, 1.53; C3–H15 4.42, 1.13, 1.08